Computed activation energies (electronic energies, gas phase; relative to separate molecules; closed-shell steps only; from a machine-learned potential)

Start: CC1=C2POCN12
* CC1=NCO[PH]#C1, barrier 9.0 ± 0.5 kcal/mol
* CC1=C=NCOP1, barrier 14.7 ± 0.5 kcal/mol
* CC1C2=POCN21, barrier 31.8 ± 0.5 kcal/mol
* C=O.CC1=NC1=P, barrier 34.5 ± 0.5 kcal/mol
* CC1=C=POCN1, barrier 37.6 ± 0.9 kcal/mol
* CC1C(=P)N1C=O, barrier 41.6 ± 0.5 kcal/mol
* C=C1C(=P)N1CO, barrier 53.6 ± 0.5 kcal/mol

Start: CC(C)(C)C(=O)CC(=O)CF
* CC(C)(C)/C(O)=C/C(=O)CF, barrier 60.9 ± 0.8 kcal/mol
* C=C(O)C(C)(C)C.O=C=CF, barrier 61.8 ± 0.8 kcal/mol
* CC(C)(C)C(=O)/C=C(/O)CF, barrier 62.7 ± 0.8 kcal/mol
* CC(C)(C)C(=O)/C=C(\O)CF, barrier 63.3 ± 0.8 kcal/mol
* CC(C)(C)C(=O)C/C(O)=C\F, barrier 71.3 ± 0.8 kcal/mol
* C=C(C)C.O=CCC(=O)CF, barrier 84.4 ± 0.8 kcal/mol

Start: CNC(N)(N)N.CSOC(=N)O
* CNC(N)(N)NC(=N)O.CSO, barrier 40.7 ± 0.9 kcal/mol
* CNC(N)(N)NC(=N)OSC.O, barrier 50.9 ± 0.8 kcal/mol

Start: C=C(C)C1=C(O)CCC1
* CC(C)=C1CCCC1=O, barrier 23.2 ± 0.4 kcal/mol
* CC(C)=C1CCC=C1O, barrier 79.1 ± 0.4 kcal/mol
* C=C(C)[C@@]12CC[C@@H]1[C@@H]2O, barrier 81.8 ± 2.1 kcal/mol
* C=C(C)C(=C=O)CCC, barrier 83.9 ± 0.4 kcal/mol